Computed reactions, easiest found (gas phase, electronic energies; reactants and products apart; closed-shell steps only)

CCN1NO1
  CC[N+](=N)[O-]   barrier 27.6 ± 2.1 kcal/mol, ΔE = -48.3 ± 0.4 kcal/mol  (ring opening)
  CC/N=[NH+]/[O-]   barrier 28.4 ± 2.0 kcal/mol, ΔE = -38.6 ± 0.3 kcal/mol  (ring opening)
  CC[NH+]1[N-]O1   barrier 61.5 ± 0.4 kcal/mol, ΔE = +34.2 ± 0.4 kcal/mol  ([1,2] hydrogen shift)

* * *

C[C@H]1C[C@@]1(N)[SiH3]
  CC(C)C(N)=[SiH2]   barrier 58.4 ± 2.1 kcal/mol, ΔE = +8.7 ± 0.4 kcal/mol
  CC(C)C(=N)[SiH3]   barrier 59.1 ± 2.1 kcal/mol, ΔE = -10.5 ± 0.4 kcal/mol
  C[C@H]1[CH-][C@@]1([NH3+])[SiH3]   barrier 70.8 ± 0.4 kcal/mol, ΔE = +69.8 ± 0.4 kcal/mol  ([1,3] hydrogen shift)
  C[C-]1CC1([NH3+])[SiH3]   barrier 71.0 ± 0.4 kcal/mol, ΔE = +70.4 ± 0.4 kcal/mol  ([1,3] hydrogen shift)
  CCCC(=N)[SiH3]   barrier 74.0 ± 0.5 kcal/mol, ΔE = -8.8 ± 0.4 kcal/mol

* * *

NC1=[NH+]C(=O)C(N)[BH-]1Cl
  N[C@H]1NC(=O)[C@@H](N)B1Cl   barrier 25.2 ± 0.6 kcal/mol, ΔE = +9.7 ± 0.6 kcal/mol  ([1,2] hydrogen shift)
  NC(=[NH2+])[BH-](Cl)C(N)=C=O   barrier 49.1 ± 0.7 kcal/mol, ΔE = +21.9 ± 0.6 kcal/mol
  Cl.N=C1BC(N)C(=O)N1   barrier 59.0 ± 0.6 kcal/mol, ΔE = +51.2 ± 0.6 kcal/mol  (loss of hydrogen chloride)
  NC1=NC(=O)C([NH3+])[BH-]1Cl   barrier 60.4 ± 0.6 kcal/mol, ΔE = +3.3 ± 0.6 kcal/mol

* * *

C=C(O)C(C)=S.CSN1NS1
  CS/N=N/SS/C(C)=C(\C)O   barrier 35.3 ± 0.8 kcal/mol, ΔE = -50.9 ± 0.8 kcal/mol
  C/C(S)=C(\O)CCSN1NS1   barrier 49.5 ± 0.8 kcal/mol, ΔE = -15.2 ± 0.8 kcal/mol  (addition)
  CSN1SN1S/C(C)=C(/C)O   barrier 53.0 ± 0.8 kcal/mol, ΔE = -10.9 ± 0.8 kcal/mol  (addition)